Easiest reactions found, calculated (electronic energies, gas phase; machine-learned potential, ±0.6 kcal/mol)

O=C(CCl)[C@]12C[C@H]1C2
- C=CC(=C)C(=O)CCl: reaction energy -19.6 kcal/mol; Ea = 41.2 kcal/mol
- O/C(=C/Cl)[C@]12C[C@H]1C2: reaction energy 14.5 kcal/mol; Ea = 62.7 kcal/mol  ([1,3] hydrogen shift)
- O/C(CCl)=C1\C=CC1: reaction energy -3.5 kcal/mol; Ea = 66.6 kcal/mol